Calculated barriers (gas phase, no zero-point energy; closed-shell steps only)

C[C@H]1SN(S)C[C@@H]1N
  CC1[SH+]N([S-])CC1N   Ea = 42 ± 1 kcal/mol
  C/C=C(\N)CN(S)S   Ea = 69 ± 2 kcal/mol
  NC1CCSN(S)C1   Ea = 94 ± 1 kcal/mol


CCC1CNN(C)P1
  CCC1C[NH2+]N(C)[P-]1   Ea = 49 ± 1 kcal/mol
  C=NPC(CC)CN   Ea = 69 ± 1 kcal/mol
  CCC(C=N)PNC   Ea = 72 ± 2 kcal/mol
  C/N=N/C.CCC=P   Ea = 99 ± 1 kcal/mol


CN1C(=O)C1=C=O
  CN=C=C=O.[C-]#[O+]   Ea = 22 ± 1 kcal/mol
  C=NC(=O)C=C=O   Ea = 41 ± 2 kcal/mol
  C=NC(=O)C#CO   Ea = 46 ± 1 kcal/mol
  C=NC(O)=C=C=O   Ea = 50 ± 2 kcal/mol


CON(CCl)C([SiH3])C=N
  CO[SiH3].N=C/C=N/CCl   Ea = 30 ± 1 kcal/mol
  CO[SiH3].N=C/C=N\CCl   Ea = 32 ± 1 kcal/mol
  C=[N+]([CH-]C=N)OC.[SiH3]Cl   Ea = 37 ± 1 kcal/mol
  CO.N=C/C([SiH3])=N/CCl   Ea = 56 ± 1 kcal/mol
  CON(CCl)/C([SiH3])=C/N   Ea = 58 ± 1 kcal/mol
  CO.N=CC([SiH3])/N=C/Cl   Ea = 62 ± 1 kcal/mol